Computed activation energies (gas phase, no zero-point energy; closed-shell steps only; machine-learned potential, ±3 kJ/mol)

CC(C)C(C)[C:1]#C[CH2:2][Cl:3]>>CC(C)C(C)[C:1](=C=[CH2:2])[Cl:3]
broken C2-Cl3; formed C1-Cl3
Ea = 231 kJ/mol

CC(C)[CH:1](C)C#C[CH2:2][Cl:3]>>CC(C)[C:1](C)=C=C=[CH2:2].[ClH:3]
broken C1-H4, C2-Cl3; formed Cl3-H4
Ea = 249 kJ/mol

C[CH:2]([CH3:1])[CH:3](C)C#[C:4]CCl>>C[CH:2]=[CH2:1].C[CH:3]=C=[CH:4]CCl
broken C1-H5, C2-C3; formed C4-H5
Ea = 261 kJ/mol

C[CH:1](C)[CH:2](C)[C:3]#CCCl>>C[C:1](C)=[CH:2]C.ClCC#[CH:3]
broken C1-H4, C2-C3; formed C3-H4
Ea = 435 kJ/mol

CC/C=C/C(=N/[CH2:2][OH:3])[CH3:1]>>CC/C=C/C(N=[CH2:2])=[CH2:1].[OH2:3]
broken C1-H4, C2-O3; formed O3-H4
Ea = 229 kJ/mol